Lowest calculated barriers found (gas phase, no zero-point energy; reactants and products apart)

# CCC(C)(Cl)C(C)C
* C=C(CC)C(C)C.Cl, barrier 196 ± 2 kJ/mol, ΔE +87 ± 2 kJ/mol
* CCC(C)=C(C)C.Cl, barrier 203 ± 2 kJ/mol, ΔE +83 ± 2 kJ/mol
* CCC(C)(C)C(C)Cl, barrier 263 ± 2 kJ/mol, ΔE +7 ± 2 kJ/mol

---

# C=CC#CCCl.Cl[C@@H]1C=N[C@@H]1Cl
* ClCC1=C=CC[C@H]2[C@@H](Cl)[C@@H](Cl)N12, barrier 91 ± 4 kJ/mol, ΔE -77 ± 4 kJ/mol
* ClCC1=C=CCN2[C@H](Cl)[C@H](Cl)[C@H]12, barrier 96 ± 4 kJ/mol, ΔE -76 ± 4 kJ/mol
* ClCC1=C=CC[C@@H]2[C@@H](Cl)[C@@H](Cl)N12, barrier 98 ± 4 kJ/mol, ΔE -92 ± 4 kJ/mol
* C=C/C=C(\CCl)N1C=C(Cl)C1Cl, barrier 152 ± 4 kJ/mol, ΔE -138 ± 4 kJ/mol
* C=C/C(=C\CCl)N1C=C(Cl)C1Cl, barrier 158 ± 4 kJ/mol, ΔE -127 ± 4 kJ/mol

---

# C/N=C/C(=N\O)N(C)O
* CN/C=C(\N=O)N(C)O, barrier 58 ± 3 kJ/mol, ΔE +46 ± 3 kJ/mol
* C/N=C/C(N[O-])=[N+](\C)O, barrier 248 ± 3 kJ/mol, ΔE +35 ± 3 kJ/mol

---

# C=CC(Cl)=C=NCO
* C=CC(Cl)C#N.C=O, barrier 124 ± 2 kJ/mol, ΔE -14 ± 2 kJ/mol
* OC/N=C1/CC=C1Cl, barrier 135 ± 2 kJ/mol, ΔE -14 ± 2 kJ/mol
* N#C/C(Cl)=C\CCO, barrier 188 ± 9 kJ/mol, ΔE -112 ± 2 kJ/mol
* C=CC1(Cl)N=C1CO, barrier 252 ± 9 kJ/mol, ΔE +32 ± 2 kJ/mol
* C=C/C(Cl)=C/N=C/O, barrier 262 ± 2 kJ/mol, ΔE -103 ± 2 kJ/mol